Computed reactions and their energies (electronic energies, gas phase; products apart; closed-shell steps only; machine-learned potential)

{
 "reactant": "CC(Cl)Br",
 "reactions_ev": [
  {
   "product": "Br.C=CCl",
   "reaction_energy": 0.9,
   "error": 0.01,
   "type": "loss of hydrogen bromide"
  },
  {
   "product": "C=CBr.Cl",
   "reaction_energy": 0.84,
   "error": 0.01,
   "type": "loss of hydrogen chloride"
  },
  {
   "product": "ClCCBr",
   "reaction_energy": -0.06,
   "error": 0.01
  }
 ]
}

---

{
 "reactant": "C[Si](C)(C)CCBr",
 "reactions_ev": [
  {
   "product": "C=C.C[Si](C)(C)Br",
   "reaction_energy": -0.2,
   "error": 0.02,
   "type": "loss of ethylene"
  },
  {
   "product": "Br.C=C[Si](C)(C)C",
   "reaction_energy": 0.95,
   "error": 0.02,
   "type": "loss of hydrogen bromide"
  },
  {
   "product": "C.C[Si](C)=CCBr",
   "reaction_energy": 2.11,
   "error": 0.02,
   "type": "loss of methane"
  },
  {
   "product": "C=[Si](C)C.CCBr",
   "reaction_energy": 2.26,
   "error": 0.02
  },
  {
   "product": "C.C[Si]1(C)CC1Br",
   "reaction_energy": 1.77,
   "error": 0.02,
   "type": "loss of methane"
  }
 ]
}

---

{
 "reactant": "BrCCC1CCC1",
 "reactions_ev": [
  {
   "product": "Br.C=CC1CCC1",
   "reaction_energy": 0.93,
   "error": 0.02,
   "type": "loss of hydrogen bromide"
  }
 ]
}

---

{
 "reactant": "FC(Br)COc1ccccc1",
 "reactions_ev": [
  {
   "product": "C=C(F)Br.O=C1C=CC=CC1",
   "reaction_energy": 1.54,
   "error": 0.04
  },
  {
   "product": "Br/C=C/Oc1ccccc1.F",
   "reaction_energy": 0.58,
   "error": 0.03,
   "type": "loss of hydrogen fluoride"
  },
  {
   "product": "O=CC(F)Br.c1ccccc1",
   "reaction_energy": 0.51,
   "error": 0.03
  }
 ]
}

---

{
 "reactant": "O=C(O)CCC(F)Br",
 "reactions_ev": [
  {
   "product": "Br.O=C(O)C/C=C/F",
   "reaction_energy": 0.99,
   "error": 0.03,
   "type": "loss of hydrogen bromide"
  },
  {
   "product": "Br.OC(O)=C/C=C\\F",
   "reaction_energy": 1.83,
   "error": 0.03,
   "type": "loss of hydrogen bromide"
  },
  {
   "product": "F.O=C(O)C/C=C/Br",
   "reaction_energy": 0.7,
   "error": 0.02,
   "type": "loss of hydrogen fluoride"
  },
  {
   "product": "CCC(F)Br.O=C=O",
   "reaction_energy": -0.23,
   "error": 0.02,
   "type": "loss of carbon dioxide"
  },
  {
   "product": "O.O=C=CCC(F)Br",
   "reaction_energy": 1.67,
   "error": 0.02,
   "type": "loss of water"
  },
  {
   "product": "C=C(F)Br.C=C(O)O",
   "reaction_energy": 2.36,
   "error": 0.02
  },
  {
   "product": "O[C@@]1(F)CC[C@H](Br)O1",
   "reaction_energy": 0.18,
   "error": 0.02
  }
 ]
}

---

{
 "reactant": "FC(Br)COC(F)(F)F",
 "reactions_ev": [
  {
   "product": "FC(CBr)OC(F)(F)F",
   "reaction_energy": -0.27,
   "error": 0.03
  },
  {
   "product": "Br.F/C=C/OC(F)(F)F",
   "reaction_energy": 1.06,
   "error": 0.03,
   "type": "loss of hydrogen bromide"
  },
  {
   "product": "Br.F/C=C\\OC(F)(F)F",
   "reaction_energy": 1.01,
   "error": 0.03,
   "type": "loss of hydrogen bromide"
  },
  {
   "product": "F.FC(F)(F)O/C=C\\Br",
   "reaction_energy": 0.61,
   "error": 0.03,
   "type": "loss of hydrogen fluoride"
  },
  {
   "product": "F.FC(F)(F)O/C=C/Br",
   "reaction_energy": 0.66,
   "error": 0.03,
   "type": "loss of hydrogen fluoride"
  },
  {
   "product": "C=C(F)Br.OC(F)(F)F",
   "reaction_energy": 0.67,
   "error": 0.03
  },
  {
   "product": "FCC(Br)OC(F)(F)F",
   "reaction_energy": 0.04,
   "error": 0.03
  }
 ]
}

---

{
 "reactant": "CS(=O)(=O)C(Br)CCCl",
 "reactions_ev": [
  {
   "product": "C=CC(Br)S(C)(=O)=O.Cl",
   "reaction_energy": 0.86,
   "error": 0.03,
   "type": "loss of hydrogen chloride"
  },
  {
   "product": "CS(=O)(O)=C(Br)CCCl",
   "reaction_energy": 2.09,
   "error": 0.03,
   "type": "[1,3] hydrogen shift"
  },
  {
   "product": "C=S(=O)(O)C(Br)CCCl",
   "reaction_energy": 2.02,
   "error": 0.03,
   "type": "[1,3] hydrogen shift"
  },
  {
   "product": "Br.CS(=O)(=O)/C=C/CCl",
   "reaction_energy": 0.88,
   "error": 0.03,
   "type": "loss of hydrogen bromide"
  },
  {
   "product": "CC(CCCl)S(=O)(=O)Br",
   "reaction_energy": -0.27,
   "error": 0.03
  },
  {
   "product": "C=CCl.CS(=O)(O)=CBr",
   "reaction_energy": 3.19,
   "error": 0.03
  }
 ]
}

---

{
 "reactant": "[SiH3]CCBr",
 "reactions_ev": [
  {
   "product": "C=C.[SiH3]Br",
   "reaction_energy": -0.02,
   "error": 0.01,
   "type": "loss of ethylene"
  },
  {
   "product": "Br.C=C[SiH3]",
   "reaction_energy": 0.94,
   "error": 0.01,
   "type": "loss of hydrogen bromide"
  },
  {
   "product": "CC([SiH3])Br",
   "reaction_energy": 0.0,
   "error": 0.01
  },
  {
   "product": "[H][H].[SiH2]=CCBr",
   "reaction_energy": 2.36,
   "error": 0.01,
   "type": "loss of hydrogen"
  }
 ]
}